Computed reactions and their energies (gas phase, no zero-point energy; relative to separate molecules; products apart, ions in contact; closed-shell steps only; machine-learned potential)

Reactions of O=C(O)CF.O=COO
- O=C(CF)OC(O)OO: reaction energy +2.2 ± 0.6 kcal/mol
- O=COC(=O)CF.OO: reaction energy +16.3 ± 0.6 kcal/mol

Reactions of C=P.CC(=O)OC(=O)CCN
- CPNCCC(=O)OC(C)=O: reaction energy -32.1 ± 0.8 kcal/mol
- C=C(OPC)OC(=O)CCN: reaction energy -13.6 ± 0.8 kcal/mol
- CPO/C(=C/CN)OC(C)=O: reaction energy -14.5 ± 0.8 kcal/mol
- CC(=O)OPCC(=O)CCN: reaction energy -34.7 ± 0.8 kcal/mol
- CC(=O)O/C(=C\CN)OCP: reaction energy +7.8 ± 0.8 kcal/mol

Reactions of C=C(C)CF.F
- CC(C)(F)CF: reaction energy -17.9 ± 0.4 kcal/mol
- CC(CF)CF: reaction energy -12.2 ± 0.4 kcal/mol
- C/C(=C/F)CF.[H][H]: reaction energy +24.2 ± 0.4 kcal/mol

Reactions of CBC.CC#CCF
- CBC(CF)=C(C)C: reaction energy -38.3 ± 0.6 kcal/mol
- CB(C)/C(C)=C\CF: reaction energy -46.5 ± 0.6 kcal/mol
- C.CBC(F)C#CC: reaction energy -2.0 ± 0.6 kcal/mol
- CB/C(C)=C(/C)CF: reaction energy -37.0 ± 0.6 kcal/mol

Reactions of Br.CCF
- CCBr.F: reaction energy -7.9 ± 0.3 kcal/mol
- CC(F)Br.[H][H]: reaction energy +15.1 ± 0.3 kcal/mol
- FCCBr.[H][H]: reaction energy +17.9 ± 0.3 kcal/mol

Reactions of C=[N+](C)[O-].FCOc1ccccc1
- CN1C[C@@H]2C=CC(OCF)=C[C@@H]2O1: reaction energy +4.0 ± 1.0 kcal/mol
- CN(O)Cc1cccc(OCF)c1: reaction energy -21.6 ± 0.9 kcal/mol
- CN(O)CC(F)Oc1ccccc1: reaction energy -23.4 ± 0.9 kcal/mol
- CN(O)CF.[CH]Oc1ccccc1: reaction energy +59.8 ± 0.9 kcal/mol

Reactions of S=C=C1C=CS1.SC1=C(Cl)SC1
- S=C=C1SC[C@@H]1[C@@]1(Cl)SCC1=S: reaction energy -34.7 ± 0.8 kcal/mol
- S=C1CSC1(Cl)S/C=C1/C=CS1: reaction energy -28.9 ± 0.8 kcal/mol
- S=C=C1SC[C@@H]1[C@]1(Cl)SCC1=S: reaction energy -32.2 ± 0.8 kcal/mol
- S=C=C1C[C@@H]([C@]2(Cl)SCC2=S)S1: reaction energy -34.3 ± 0.8 kcal/mol
- S=CC1=[S+]C=C1.[S-]C1=C(Cl)SC1: reaction energy -0.4 ± 0.9 kcal/mol
- S=C1CSC1(Cl)/C(S)=C1\C=CS1: reaction energy -29.4 ± 0.8 kcal/mol
- S=C=C1SC2C1[S+]1CC2(S)[C-]1Cl: reaction energy +9.3 ± 0.8 kcal/mol

Reactions of C=C(C)CF.P
- CC(C)(P)CF: reaction energy -25.7 ± 0.4 kcal/mol
- CC(CF)CP: reaction energy -23.6 ± 0.4 kcal/mol

Reactions of C#N.COCF
- F.[C-]#[N+]COC: reaction energy +11.4 ± 0.4 kcal/mol
- C/N=C\OCF: reaction energy -11.5 ± 0.4 kcal/mol
- CO/C=N\CF: reaction energy -8.6 ± 0.4 kcal/mol
- CC#N.OCF: reaction energy -15.3 ± 0.4 kcal/mol
- CO.N#CCF: reaction energy 0.0 ± 0.4 kcal/mol
- COC.N#CF: reaction energy +24.0 ± 0.4 kcal/mol

Reactions of C=C1S[C@@H](C)[C@H]1Cl
- C=C(Cl)[C@H]1S[C@H]1C: reaction energy +1.0 ± 0.5 kcal/mol
- C=CC(Cl)C(C)=S: reaction energy +3.7 ± 0.5 kcal/mol
- C/C=C\Cl.C=C=S: reaction energy +29.6 ± 0.5 kcal/mol
- C=C1SCCC1Cl: reaction energy -14.5 ± 0.5 kcal/mol

Reactions of C=CN(C)NC.N=CC=O
- CN/[N+](C)=C/CN/C=C\[O-]: reaction energy +13.4 ± 0.7 kcal/mol
- CN[N+]1(C)[CH-]COC1C=N: reaction energy +35.3 ± 0.7 kcal/mol
- CNN(C)C(C)OC=C=N: reaction energy +3.7 ± 0.7 kcal/mol

Reactions of C[C@@H]1CO[C@](C)(N(C)C)[C@@H]1Cl
- C/C(=C(\Cl)C(C)CO)N(C)C: reaction energy +9.4 ± 0.8 kcal/mol
- C/C(=C/C(C)C=O)[NH+](C)C.[Cl-]: reaction energy +24.2 ± 0.8 kcal/mol
- C/C(=C/C(C)(Cl)N(C)C)CO: reaction energy +6.5 ± 0.8 kcal/mol
- C[C@@H]1CO[C@](C)([NH+](C)C)[C-]1Cl: reaction energy +50.7 ± 0.8 kcal/mol
- C=CCOC(C)(CCl)N(C)C: reaction energy +21.1 ± 0.8 kcal/mol